Loss of hydrogen sulfide, calculated barrier and reaction energy (electronic energies, gas phase; products apart; closed-shell steps only; machine-learned potential)

barrier, reaction energy in eV
N=C1CCC=CC1S → N=C1C=CC=CC1.S: 2.19 ± 0.02, 0.67 ± 0.02
NN(OS)OC1CC1 → N=[N+]([O-])OC1CC1.S: 1.46 ± 0.09, -0.31 ± 0.02
CC/C(=C(/C)Cl)C(C)S → C=C(Cl)/C(=C/C)CC.S: 2.10 ± 0.03, 0.84 ± 0.03
C[C@]1(ON)C[C@@]1(N)S → CC1(ON)CC1=N.S: 2.59 ± 0.03, 1.37 ± 0.02
CC(P)(S)C#CCF → CC(=P)C#CCF.S: 2.52 ± 0.09, 0.58 ± 0.02
CC(P)(S)C#CCF → CC(P)=C=C=CF.S: 2.87 ± 0.03, 1.05 ± 0.02
C=C(C)C(O)[SiH2]C(=S)S → C=C(C)C1OC(=S)[SiH2]1.S: 2.72 ± 0.03, 1.00 ± 0.03
O[C@H]1N[C@]1(S)C(F)(Cl)Cl → OC1N=C1C(F)(Cl)Cl.S: 3.06 ± 0.03, 1.38 ± 0.03
C=CCC(=O)C(N)(O)S → C=CCC(=O)C(N)=O.S: 0.98 ± 0.03, -0.18 ± 0.03
C=C[C@H](S)N[C@@H](N)/C=C/C → C=C/C=N/C(N)/C=C/C.S: 1.49 ± 0.03, 0.43 ± 0.03
NC(S)/C=N/CO → N=C/C=N/CO.S: 1.79 ± 0.02, 0.71 ± 0.02
CC1=NCOC1(C)S → Cc1ncoc1C.S: 1.72 ± 0.02, 0.08 ± 0.02